Computed reactions, easiest found (electronic energies, gas phase; products apart; closed-shell steps only; machine-learned potential)

reactant: C=C=C(OC)SCBr
product: CC#COC.S=CBr
reaction energy: 29 ± 1 kcal/mol
barrier: 45 ± 1 kcal/mol

reactant: C=C=C(OC)SCBr
product: C=O.CC#CSCBr
reaction energy: 10 ± 1 kcal/mol
barrier: 52 ± 1 kcal/mol

reactant: C=C=C(OC)SCBr
product: C=C=C(CSBr)OC
reaction energy: -4 ± 1 kcal/mol
barrier: 62 ± 1 kcal/mol

reactant: C=C=C(OC)SCBr
product: C#CC(=S)OC.CBr
reaction energy: 9 ± 1 kcal/mol
barrier: 68 ± 2 kcal/mol

reactant: C=C=C(OC)SCBr
product: C=C(CBr)C(=S)OC
reaction energy: -34 ± 1 kcal/mol
barrier: 69 ± 1 kcal/mol

reactant: C=C=C(OC)SCBr
product: C=C=C(Br)OC.C=S
reaction energy: 29 ± 1 kcal/mol
barrier: 69 ± 1 kcal/mol

reactant: CCOC(=O)COC(C)S
product: CC=S.CCOC(=O)CO
reaction energy: 15 ± 1 kcal/mol
barrier: 42 ± 1 kcal/mol

reactant: CCOC(=O)COC(C)S
product: C=C.CC(S)OCC(=O)O
reaction energy: 21 ± 1 kcal/mol
barrier: 56 ± 1 kcal/mol

reactant: CCOC(=O)COC(C)S
product: C=C(O)OCC.CC(=O)S
reaction energy: 18 ± 1 kcal/mol
barrier: 71 ± 1 kcal/mol

reactant: CCOC(=O)COC(C)S
product: CC(S)OC=C=O.CCO
reaction energy: 50 ± 1 kcal/mol
barrier: 84 ± 1 kcal/mol

reactant: CCOC(=O)COC(C)S
product: CC1OCS1.CCO[C]O
reaction energy: 72 ± 1 kcal/mol
barrier: 98 ± 1 kcal/mol

reactant: C=C=C(C#CC)CC
product: C=C.CC#CC#CC
reaction energy: 22 ± 1 kcal/mol
barrier: 56 ± 1 kcal/mol

reactant: C=C=C(C#CC)CC
product: C#CC(=C=CC)CC
reaction energy: 3 ± 1 kcal/mol
barrier: 66 ± 1 kcal/mol

reactant: C=C=C(C#CC)CC
product: C=C/C(C#CC)=C\C
reaction energy: -15 ± 1 kcal/mol
barrier: 69 ± 1 kcal/mol

reactant: CCC(N)(O)C(C)(N)N
product: CCC(=O)C(C)(N)N.N
reaction energy: 10 ± 1 kcal/mol
barrier: 40 ± 1 kcal/mol

reactant: CCC(N)(O)C(C)(N)N
product: C/C=C(\N)C(C)(N)N.O
reaction energy: 17 ± 1 kcal/mol
barrier: 51 ± 1 kcal/mol

reactant: CCC(N)(O)C(C)(N)N
product: CCC(=N)C(C)(N)N.O
reaction energy: 15 ± 1 kcal/mol
barrier: 54 ± 1 kcal/mol

reactant: CCC(N)(O)C(C)(N)N
product: CCC(N)(O)C(C)=N.N
reaction energy: 11 ± 1 kcal/mol
barrier: 61 ± 1 kcal/mol

reactant: CCC(N)(O)C(C)(N)N
product: C[CH-]C([NH3+])(O)C(C)(N)N
reaction energy: 66 ± 1 kcal/mol
barrier: 73 ± 1 kcal/mol

reactant: CCC(N)(O)C(C)(N)N
product: CC.CC(N)(N)C(N)=O
reaction energy: -2 ± 1 kcal/mol
barrier: 83 ± 1 kcal/mol

reactant: C=C1N=C=C(OC)C(=N)C1[SiH3]
product: C=C1N=C=C(OC)C(=[NH2+])C1[SiH2-]
reaction energy: 18 ± 2 kcal/mol
barrier: 40 ± 2 kcal/mol

reactant: C=C1N=C=C(OC)C(=N)C1[SiH3]
product: COC1=C=[N+]=C(C)C([SiH2-])C1=N
reaction energy: 17 ± 2 kcal/mol
barrier: 44 ± 2 kcal/mol

reactant: C/C(Cl)=C(\C)C(N)O
product: C/C(Cl)=C(\C)C=O.N
reaction energy: 7 ± 1 kcal/mol
barrier: 40 ± 1 kcal/mol

reactant: C/C(Cl)=C(\C)C(N)O
product: C/C(Cl)=C(\C)C=N.O
reaction energy: 9 ± 1 kcal/mol
barrier: 53 ± 1 kcal/mol

reactant: C/C(Cl)=C(\C)C(N)O
product: C=C=C(C)C(N)O.Cl
reaction energy: 30 ± 1 kcal/mol
barrier: 58 ± 1 kcal/mol

reactant: C/C(Cl)=C(\C)C(N)O
product: C[C@@]1(Cl)[C@@H](N)[C@]1(C)O
reaction energy: 11 ± 1 kcal/mol
barrier: 63 ± 1 kcal/mol

reactant: C/C(Cl)=C(\C)C(N)O
product: C[C@H](Cl)[C@]1(C)O[C@H]1N
reaction energy: 7 ± 1 kcal/mol
barrier: 72 ± 1 kcal/mol